Calculated reaction energies (electronic energies, gas phase; reactants and products apart; closed-shell steps only; machine-learned potential, ±0.8 kcal/mol)

reactant: CC(O)=C(N)[NH2:4].FCC([C-]1[CH:2]2O[S+:3]12)=[CH2:1]
product: C/C(O)=C(\N)[NH:4][CH2:1]/C(CF)=C1/[CH2:2]O[S:3]1
bonds: broken C2–S3, N4–H5; formed C1–N4, C2–H5
reaction energy: -18.1 kcal/mol

* * *

reactant: CC[C@@:1]1([NH2:2])CCC[C@@H](Cl)O[CH2:3]1
product: CC[C:1]1=[CH:3]OC(Cl)CCC1.[NH3:2]
bonds: broken C1–N2, C3–H4; formed N2–H4
reaction energy: 16.0 kcal/mol

reactant: CC[C@@]1(N)CC[CH2:1][C@@H:2](Cl)[O:3]C1
product: CCC(N)(CC/[CH:1]=[CH:2]/Cl)C[OH:3]
bonds: broken C1–H4, C2–O3; formed O3–H4
reaction energy: 17.4 kcal/mol

reactant: CC[C@:1]1([NH2:2])CO[C@H](Cl)C[CH2:4][CH2:3]1
product: CC[C-:1](COC(Cl)C[CH:4]=[CH2:3])[NH3+:2]
bonds: broken C1–C3, C4–H5; formed N2–H5
reaction energy: 74.3 kcal/mol

reactant: CC[C@:1]1([NH2:2])CO[C@H](Cl)CC[CH2:3]1
product: CC[C:1](COC(Cl)CC[CH3:3])=[NH:2]
bonds: broken C1–C3, N2–H4; formed C3–H4
reaction energy: 10.4 kcal/mol

reactant: C[CH2:1][C@@:2]1(N)CCC[C@@H](Cl)O[CH2:3]1
product: C[CH3:1].N[C:2]1=[CH:3]OC(Cl)CCC1
bonds: broken C1–C2, C3–H4; formed C1–H4
reaction energy: 22.2 kcal/mol

* * *

reactant: C[NH:1]C1=C(N=[O:2])CCCC1
product: C/[N:1]=C1\CCCC\C1=N\[OH:2]
bonds: broken N1–H3; formed O2–H3
reaction energy: -6.1 kcal/mol

* * *

reactant: C=C=C(C1=[N:3][NH:4]1)[CH:1]=[CH2:2]
product: C=C=C1C(=[NH:4])[N:3]2[CH:1]1[CH2:2]2
bonds: broken N3–N4; formed C1–N3, C2–N3
reaction energy: -20.2 kcal/mol

reactant: C=C=C(C=[CH2:1])C1=[N:2][NH:3]1
product: C=C=C1C=[CH:1][NH:2]C1=[NH:3]
bonds: broken C1–H4, N2–N3; formed C1–N2, N2–H4
reaction energy: -67.2 kcal/mol

reactant: C=C=[C:1](C=C)[C:2]1=[N:3][NH:4]1
product: C=C=[C:1](C=C)[N:3]=[C:2]=[NH:4]
bonds: broken C1–C2, N3–N4; formed C1–N3
reaction energy: -44.5 kcal/mol

reactant: C=CC(C1=N[NH:2]1)=[C:1]=C
product: C=CC(=C1N=[N:2]1)[CH:1]=C
bonds: broken N2–H3; formed C1–H3
reaction energy: -9.5 kcal/mol